Calculated reaction path (electronic energies, gas phase; from a machine-learned potential, ±2 kJ/mol)

C/C=N/C(=N)C=O → CC1N=C(C=O)N1 (ring closure (ring of 4))

Reactant (Å):
C 1.304 -0.116 -2.101
C 0.589 -0.405 -0.831
N -0.171 0.454 -0.276
C -0.843 0.047 0.886
N -1.413 -1.083 1.005
C -0.898 1.110 1.957
O -1.435 0.911 3.019
H 1.074 -0.886 -2.838
H 2.381 -0.147 -1.935
H 1.022 0.859 -2.486
H 0.730 -1.387 -0.373
H -1.865 -1.116 1.921
H -0.416 2.067 1.711

Transition state (Å), 142 kJ/mol above it:
C 0.843 -0.520 -2.031
C 0.719 -0.334 -0.566
N 0.507 0.889 -0.003
C -0.461 0.511 0.819
N -1.002 -0.642 0.418
C -0.866 1.290 2.019
O -1.607 0.835 2.856
H 0.455 -1.497 -2.308
H 1.902 -0.494 -2.298
H 0.315 0.262 -2.568
H 1.143 -1.107 0.067
H -1.460 -1.181 1.154
H -0.429 2.296 2.097

Product (Å), at 47 kJ/mol:
C 0.590 -0.598 -1.877
C 0.649 -0.528 -0.379
N 0.829 0.839 0.186
C -0.268 0.613 0.840
N -0.677 -0.607 0.313
C -0.923 1.466 1.850
O -1.892 1.102 2.473
H 0.299 -1.597 -2.198
H 1.567 -0.363 -2.296
H -0.140 0.119 -2.248
H 1.378 -1.210 0.056
H -0.907 -1.373 0.932
H -0.446 2.445 2.004

Changing bonds at start, saddle and product (Å; atoms numbered as listed): C2–N5 2.80, 2.01, 1.50


CC(N)=C=CC(C)N → CC(=N)/C=C/C(C)N ([1,3] hydrogen shift)

Reactant (Å):
C -1.011 -2.402 -1.340
C 0.146 -1.851 -0.564
N 0.914 -2.831 0.107
C 0.380 -0.561 -0.466
C 0.529 0.727 -0.279
C -0.080 1.496 0.874
C -1.006 2.587 0.360
N 0.921 2.106 1.752
H -0.663 -3.091 -2.113
H -1.571 -1.604 -1.818
H -1.675 -2.955 -0.674
H 1.083 -3.639 -0.472
H 1.788 -2.470 0.456
H 1.126 1.316 -0.973
H -0.656 0.792 1.478
H -1.799 2.163 -0.254
H -1.447 3.129 1.193
H -0.446 3.297 -0.253
H 1.582 1.403 2.059
H 1.454 2.793 1.231

Transition state (Å), 205 kJ/mol above it:
C 1.330 2.459 -0.509
C 0.028 2.080 0.100
N -0.929 2.906 0.416
C -0.484 0.789 0.523
C 0.063 -0.363 0.099
C -0.523 -1.717 0.394
C 0.556 -2.766 0.597
N -1.425 -2.174 -0.674
H 1.249 3.351 -1.126
H 2.045 2.659 0.289
H 1.723 1.637 -1.105
H -0.936 3.885 0.150
H -1.541 1.932 0.856
H 0.938 -0.371 -0.564
H -1.127 -1.627 1.298
H 1.148 -2.878 -0.313
H 0.107 -3.729 0.831
H 1.231 -2.480 1.403
H -2.122 -1.457 -0.836
H -0.903 -2.260 -1.540

Product (Å), at -80 kJ/mol:
C 0.966 2.362 -0.915
C -0.167 2.218 0.063
N -0.804 3.202 0.581
C -0.590 0.870 0.462
C -0.046 -0.269 0.018
C -0.509 -1.637 0.424
C 0.634 -2.444 1.020
N -1.079 -2.397 -0.694
H 1.192 3.411 -1.084
H 1.863 1.867 -0.544
H 0.709 1.902 -1.870
H -0.429 4.085 0.238
H -1.407 0.845 1.173
H 0.772 -0.242 -0.697
H -1.295 -1.527 1.172
H 1.430 -2.570 0.283
H 0.282 -3.429 1.316
H 1.056 -1.937 1.887
H -1.790 -1.848 -1.159
H -0.360 -2.584 -1.383

Bond lengths, start to saddle to product (Å; atoms in order): N3–H13 1.01, 1.23, 2.50; C4–H13 2.55, 1.59, 1.08


CC=C=C(N)S → C/C=C\C(N)=S ([1,3] hydrogen shift)

Reactant (Å):
C -0.167 -0.148 2.262
C 0.565 0.407 1.074
C 0.286 0.114 -0.173
C -0.029 -0.218 -1.401
N -1.074 0.341 -2.161
S 0.751 -1.552 -2.281
H -0.961 -0.821 1.951
H -0.601 0.658 2.854
H 0.519 -0.693 2.912
H 1.380 1.095 1.282
H -1.525 1.103 -1.679
H -0.762 0.634 -3.077
H 1.929 -1.451 -1.662

Transition state (Å), 132 kJ/mol above it:
C -0.304 -0.047 1.782
C 0.863 0.413 0.957
C 0.990 0.283 -0.370
C 0.124 -0.260 -1.332
N -1.114 0.128 -1.645
S 1.012 -1.467 -2.181
H -1.088 -0.483 1.164
H -0.728 0.781 2.353
H 0.011 -0.800 2.506
H 1.697 0.833 1.509
H -1.551 0.854 -1.108
H -1.534 -0.139 -2.515
H 1.934 -0.628 -1.219

Product (Å), at -128 kJ/mol:
C -0.429 -0.125 1.605
C 0.837 0.278 0.919
C 1.144 0.151 -0.378
C 0.266 -0.405 -1.430
N -0.986 0.085 -1.472
S 0.807 -1.562 -2.467
H -1.095 -0.683 0.954
H -0.963 0.749 1.983
H -0.195 -0.745 2.469
H 1.616 0.669 1.563
H -1.235 0.893 -0.929
H -1.599 -0.229 -2.202
H 2.142 0.391 -0.714

Bond lengths, start to saddle to product (Å; atoms in order): S6–H13 1.34, 1.57, 2.94; C3–H13 2.71, 1.56, 1.08